Dissociation, calculated barrier and reaction energy (gas phase, no zero-point energy; products in contact; closed-shell steps only)

(barrier, reaction energy; kcal/mol)
NCC[C@](N)(Br)[C@H](F)CO → NCCC(=[NH2+])C(F)CO.[Br-]: 18.2 ± 0.7, 6.4 ± 0.8
OCCSCOC(F)(F)F → C=[S+]CCO.[O-]C(F)(F)F: 45.5 ± 0.7, 44.9 ± 0.7
COC(C)(N)ON → COC(C)=[NH2+].N[O-]: 64.3 ± 2.1, 59.2 ± 2.1
CS(=O)(=O)CSCc1cccs1 → C=C1C=CC=[S+]1.CS(=O)(=O)C[S-]: 64.7 ± 2.8, 62.7 ± 2.2
CSCSCOC(C)=O → C=[S+]COC(C)=O.C[S-]: 74.0 ± 2.1, 72.8 ± 2.1
CSCSCOC(C)=O → C=[O+]C(C)=O.CSC[S-]: 78.6 ± 2.1, 71.8 ± 2.1